Easiest reactions found, calculated (gas phase, electronic energies; relative to separate molecules; ±0.9 kcal/mol)

Start: CC(=O)O.N#Cc1ccccn1
- CC(=O)OC(=N)c1ccccn1: ΔE = -4 kcal/mol, barrier 23 kcal/mol
- C[C@@]1(O)O[C@@H]2C=C[C@H]1C(C#N)=N2: ΔE = 31 kcal/mol, barrier 50 kcal/mol
- N#CC1=NCC=CC1CC(=O)O: ΔE = 11 kcal/mol, barrier 71 kcal/mol
- C=C(O)OC1(C#N)CC=CC=N1: ΔE = 47 kcal/mol, barrier 71 kcal/mol
- C=C(O)O[C@@H]1C=CC=N[C@H]1C#N: ΔE = 48 kcal/mol, barrier 73 kcal/mol
- C[C@@]1(O)N=C=C2N=CC=C[C@H]2O1: ΔE = 71 kcal/mol, barrier 74 kcal/mol


Start: CC#Cc1ccccn1.CC(=O)O
- C=C=C(c1ccccn1)C(C)(O)O: ΔE = 0 kcal/mol, barrier 43 kcal/mol
- CC#C[C@@H]1C=C[C@@H](CC(=O)O)C=N1: ΔE = 16 kcal/mol, barrier 74 kcal/mol